Computed activation energies (gas phase, electronic energies; relative to separate molecules; machine-learned potential, ±3 kJ/mol)

# CC1(N2OO2)CO1.CCP(Cl)SN
1. CC1(N=O)CO1.CCP(=O)(Cl)SN; barrier 22 kJ/mol

* * *

# C/C=N\C(F)C(C)(O)O
1. C/C=N\[C@@H]1O[C@]1(C)O.F; barrier 135 kJ/mol  (loss of hydrogen fluoride)
2. C[C@@H]1N[C@@H](F)[C@](C)(O)O1; barrier 180 kJ/mol
3. C/C=N\C(F)C(C)=O.O; barrier 188 kJ/mol  (loss of water)
4. C=C(O)O.CC/N=C\F; barrier 276 kJ/mol
5. C/C=N\C(F)=C(\C)O.O; barrier 282 kJ/mol  (loss of water)